Calculated reaction energies (gas phase, no zero-point energy; reactants and products apart; closed-shell steps only; from a machine-learned potential)

reactant: C[C@@H]1C[PH:1][C@:2]1(C)[Cl:3]
product: CC1C[P:1]=[C:2]1C.[ClH:3]
bonds: broken P1–H4, C2–Cl3; formed Cl3–H4
reaction energy: 16 ± 1 kcal/mol

reactant: C[C@H]1C[PH:1][C@:2]1(Cl)[CH3:3]
product: CC(C[PH2:1])[C:2](Cl)=[CH2:3]
bonds: broken P1–C2, C3–H4; formed P1–H4
reaction energy: 7 ± 1 kcal/mol

reactant: C[C@H]1CP[C@@:1]1([CH3:2])[Cl:3]
product: CC1CP[C:1]1=[CH2:2].[ClH:3]
bonds: broken C1–Cl3, C2–H4; formed Cl3–H4
reaction energy: 21 ± 1 kcal/mol

reactant: C[C@H:1]1[CH2:2][PH:3][C@@:4]1(C)Cl
product: C[C:4](Cl)=[PH:3].C[CH:1]=[CH2:2]
bonds: broken C1–C4, C2–P3
reaction energy: 31 ± 1 kcal/mol

reactant: C[C@@]1(Cl)P[CH2:3][C@@H:2]1[CH3:1]
product: CC(Cl)(P[CH3:3])[CH:2]=[CH2:1]
bonds: broken C1–H4, C2–C3; formed C3–H4
reaction energy: 5 ± 1 kcal/mol


reactant: C/C=N\[C:1](C)(N=[O:4])[CH2:2][NH2:3]
product: C/C=N\[C:1](C)=N\[OH:4].[CH2:2]=[NH:3]
bonds: broken C1–C2, N3–H5; formed O4–H5
reaction energy: 4 ± 1 kcal/mol

reactant: NC[C:2](N=O)(/N=C\[CH3:1])[CH3:3]
product: NC/[C:2](N=O)=N\C=[CH2:1].[CH4:3]
bonds: broken C1–H4, C2–C3; formed C3–H4
reaction energy: 22 ± 2 kcal/mol


reactant: C=CC[C:1](CP)([CH3:2])[F:3]
product: C=CC[C:1](CP)=[CH2:2].[FH:3]
bonds: broken C1–F3, C2–H4; formed F3–H4
reaction energy: 18 ± 1 kcal/mol

reactant: C[C:3](F)([CH2:2]C=[CH2:1])[CH2:4]P
product: C([CH3:1])=[CH2:2].C/[C:3](F)=[CH:4]\P
bonds: broken C2–C3, C4–H5; formed C1–H5
reaction energy: 26 ± 1 kcal/mol

reactant: F[C:3](CP)([CH2:2]C=[CH2:1])[CH3:4]
product: C([CH3:1])=[CH2:2].F[C:3](CP)=[CH2:4]
bonds: broken C2–C3, C4–H5; formed C1–H5
reaction energy: 26 ± 1 kcal/mol

reactant: CC(F)(CP)[CH2:3][CH:2]=[CH2:1]
product: CC(F)(CP)[CH:3]1[CH2:1][CH2:2]1
bonds: broken C3–H4; formed C1–C3, C2–H4
reaction energy: 6 ± 1 kcal/mol

reactant: CC(F)(C[CH:2]=[CH2:1])[CH2:3]P
product: C[C@@]1(F)C[C@@H:2]([CH3:1])[C@H:3]1P
bonds: broken C3–H4; formed C1–H4, C2–C3
reaction energy: 2 ± 1 kcal/mol

reactant: FC(CP)(C[CH:2]=[CH2:1])[CH3:3]
product: FC1(CP)C[CH2:2][CH2:1][CH2:3]1
bonds: broken C3–H4; formed C1–C3, C2–H4
reaction energy: -15 ± 1 kcal/mol


reactant: CN(C)C[C:1](O)=C=[N:2][CH2:3][NH2:4]
product: CN(C)C[CH:1](O)C#[N:2].[CH2:3]=[NH:4]
bonds: broken N2–C3, N4–H5; formed C1–H5
reaction energy: -7 ± 1 kcal/mol

reactant: CN(C)[CH2:1][C:2](=C=NCN)[OH:3]
product: CN(C)[CH:1]=[C:2]=C=NCN.[OH2:3]
bonds: broken C1–H4, C2–O3; formed O3–H4
reaction energy: 12 ± 1 kcal/mol


reactant: CC(F)C(CC[OH:3])=[C:1]=[O:2]
product: CC(F)C1=[C:1]([OH:2])[O:3]CC1
bonds: broken O3–H4; formed C1–O3, O2–H4
reaction energy: -8 ± 1 kcal/mol

reactant: CC(F)[C:1](CC[OH:3])=[C:2]=O
product: C[C@H](F)[C@@H:1]1CC[O:3][C:2]1=O
bonds: broken O3–H4; formed C1–H4, C2–O3
reaction energy: -31 ± 1 kcal/mol

reactant: CC(F)C(=[C:1]=O)[CH2:2][CH2:3][OH:4]
product: CC(F)C([CH:1]=O)=[CH2:2].[CH2:3]=[O:4]
bonds: broken C2–C3, O4–H5; formed C1–H5
reaction energy: 18 ± 1 kcal/mol

reactant: CC(F)C(=C=O)[CH2:1][CH2:2][OH:3]
product: CC(F)C(=C=O)[CH:1]=[CH2:2].[OH2:3]
bonds: broken C1–H4, C2–O3; formed O3–H4
reaction energy: 10 ± 1 kcal/mol

reactant: OCC[C:3](=C=[O:4])[CH:2](F)[CH3:1]
product: F[CH:2]=[CH2:1].OCC[C:3]#C[OH:4]
bonds: broken C1–H5, C2–C3; formed O4–H5
reaction energy: 58 ± 1 kcal/mol

reactant: O=[C:3]=[C:2](CCO)C(F)[CH3:1]
product: O=[C:3]1[CH2:1][C@H](F)[C@@H:2]1CCO
bonds: broken C1–H4; formed C1–C3, C2–H4
reaction energy: 1 ± 1 kcal/mol


reactant: CC(C)(P)[SiH3:3].N/[CH:1]=C/c1osso[n:2]1
product: CC(C)(P)[SiH2:3][CH:1](N)/C=C1/OSSO[NH:2]1
bonds: broken Si3–H4; formed C1–Si3, N2–H4
reaction energy: -8 ± 1 kcal/mol


reactant: O=C(C#CC1CC1)[CH:1]([OH:2])[NH:3]O
product: O=C(C#CC1CC1)[CH:1]=[O:2].O[NH2:3]
bonds: broken C1–N3, O2–H4; formed N3–H4
reaction energy: 21 ± 1 kcal/mol

reactant: O=[C:1](C#[C:2]C1CC1)[CH:3](O)[NH:4]O
product: O/[CH:3]=[N:4]/O.O=[C:1]=C=[CH:2]C1CC1
bonds: broken C1–C3, N4–H5; formed C2–H5
reaction energy: 14 ± 1 kcal/mol

reactant: O=[C:1](C#[C:2]C1CC1)[CH:3](NO)[OH:4]
product: O=[C:1]=C=[CH:2]C1CC1.ON[CH:3]=[O:4]
bonds: broken C1–C3, O4–H5; formed C2–H5
reaction energy: 9 ± 1 kcal/mol

reactant: O=C(C(O)N[OH:3])[C:1]#[C:2]C1CC1
product: O=C1C(O)N[O:3][C:2](C2CC2)=[CH:1]1
bonds: broken O3–H4; formed C1–H4, C2–O3
reaction energy: -32 ± 1 kcal/mol

reactant: O=C(C(NO)[OH:3])[C:1]#[C:2]C1CC1
product: O=C1C(NO)[O:3][C:2](C2CC2)=[CH:1]1
bonds: broken O3–H4; formed C1–H4, C2–O3
reaction energy: -33 ± 1 kcal/mol


reactant: C=C1O[C:1]1=[C:2]=O.COC(C=[CH2:3])=[O:4]
product: C=C1O[C:1]12[C:2](=O)[O:4]C(OC)=C[CH2:3]2
bonds: formed C1–C3, C2–O4
reaction energy: -50 ± 1 kcal/mol

reactant: COC(C=[CH2:3])=[O:4].O=C=C1O[C:2]1=[CH2:1]
product: COC1=C[CH2:3][CH2:1][C:2]2(OC2=C=O)[O:4]1
bonds: formed C1–C3, C2–O4
reaction energy: -25 ± 1 kcal/mol